Calculated reactions, lowest barriers found (gas phase, electronic energies; relative to separate molecules; machine-learned potential, ±3 kJ/mol)

**C[Si](C)(C)C=C=O.NO**
1. C[Si](C)(C)CC(=O)NO; barrier 164 kJ/mol, reaction energy -134 kJ/mol
2. C[Si](C)(C)CC(=O)ON; barrier 178 kJ/mol, reaction energy -138 kJ/mol